Easiest reactions found, calculated (electronic energies, gas phase; products apart; closed-shell steps only)

# C=NSC(C)C1CC1
* C=CC1CC1.CN=S, barrier 57.7 ± 0.6 kcal/mol   energy change 41.0 ± 2.1 kcal/mol
* CC=C1CC1.CN=S, barrier 65.4 ± 0.6 kcal/mol   energy change 50.3 ± 2.1 kcal/mol
* C=CC1CC1.C=NS, barrier 68.4 ± 2.1 kcal/mol   energy change 26.9 ± 0.6 kcal/mol
* C=NS.CC=C1CC1, barrier 69.3 ± 0.6 kcal/mol   energy change 36.3 ± 0.6 kcal/mol
* C=NSC(C)/C=C/C, barrier 69.8 ± 2.1 kcal/mol   energy change -7.3 ± 0.6 kcal/mol
* C=NSC(C)C(=C)C, barrier 72.3 ± 2.1 kcal/mol   energy change -7.6 ± 0.6 kcal/mol
* C=NS/C(C)=C\CC, barrier 79.1 ± 2.1 kcal/mol   energy change -8.0 ± 0.6 kcal/mol
* C1CC(C2CC2)SN1, barrier 93.1 ± 0.6 kcal/mol   energy change -11.1 ± 0.6 kcal/mol

# C/C(CN)=C(\CN)CO
* C=C(CN)/C(C)=C/N.O, barrier 68.6 ± 0.7 kcal/mol   energy change 3.4 ± 0.6 kcal/mol
* C[C@@H](CN)[C@]1(CN)CO1, barrier 72.0 ± 0.6 kcal/mol   energy change 9.3 ± 0.6 kcal/mol
* C[C@@H](CN)[C@@]1(CO)CN1, barrier 82.8 ± 0.6 kcal/mol   energy change 9.3 ± 0.6 kcal/mol

# COC#CSN1CC1
* C1=NC1.COC=C=S, barrier 39.7 ± 0.6 kcal/mol   energy change 8.9 ± 0.6 kcal/mol
* CC(=C=O)SN1CC1, barrier 41.6 ± 2.1 kcal/mol   energy change -41.7 ± 0.6 kcal/mol
* C=NCC(=C=S)OC, barrier 52.3 ± 0.6 kcal/mol   energy change -34.5 ± 0.6 kcal/mol
* C/C=N/SC#COC, barrier 54.3 ± 2.1 kcal/mol   energy change -19.5 ± 0.6 kcal/mol